Calculated reactions, lowest barriers found (gas phase, electronic energies; relative to separate molecules)

{
  "reactant": "Cl.O=C1C=CC(=O)C(Cl)=C1",
  "reactions_kj_mol": [
    {
      "product": "O=C1C=CC(O)(Cl)C(Cl)=C1",
      "barrier": 112,
      "reaction_energy": -22,
      "error": 3,
      "type": "addition"
    },
    {
      "product": "O=C1CC(Cl)C(=O)C=C1Cl",
      "barrier": 198,
      "reaction_energy": -47,
      "error": 3,
      "type": "addition"
    },
    {
      "product": "O=C1C=C(Cl)C(=O)C(Cl)C1",
      "barrier": 199,
      "reaction_energy": -46,
      "error": 3,
      "type": "addition"
    },
    {
      "product": "O=C1C=CC(=O)[C@H](Cl)[C@H]1Cl",
      "barrier": 218,
      "reaction_energy": -39,
      "error": 3,
      "type": "addition"
    }
  ]
}

{
  "reactant": "Cl.O=C1C=CC(=O)C(c2cccs2)=C1",
  "reactions_kj_mol": [
    {
      "product": "O=C1C=CC(O)(Cl)C=C1c1cccs1",
      "barrier": 84,
      "reaction_energy": -10,
      "error": 4,
      "type": "addition"
    },
    {
      "product": "O=C1C=CC(=O)C(C2=CCC(Cl)S2)=C1",
      "barrier": 175,
      "reaction_energy": 11,
      "error": 4,
      "type": "addition"
    },
    {
      "product": "O=C1C=C(c2cccs2)C(=O)C(Cl)C1",
      "barrier": 194,
      "reaction_energy": -49,
      "error": 4,
      "type": "addition"
    },
    {
      "product": "O=C1CC(Cl)C(=O)C=C1c1cccs1",
      "barrier": 194,
      "reaction_energy": -48,
      "error": 4,
      "type": "addition"
    },
    {
      "product": "O=C1C=CC(=O)[C@H](c2cccs2)[C@H]1Cl",
      "barrier": 212,
      "reaction_energy": -16,
      "error": 4,
      "type": "addition"
    }
  ]
}

{
  "reactant": "CN(C)C1=CC(=O)C=CC1=O.Cl",
  "reactions_kj_mol": [
    {
      "product": "CN(C)C1(Cl)CC(=O)C=CC1=O",
      "barrier": 56,
      "reaction_energy": -33,
      "error": 4,
      "type": "addition"
    },
    {
      "product": "CN(C)C1=CC(=O)C(Cl)C=C1O",
      "barrier": 169,
      "reaction_energy": -12,
      "error": 4,
      "type": "addition"
    },
    {
      "product": "CN(C)[C@H]1C(=O)C=CC(=O)[C@@H]1Cl",
      "barrier": 227,
      "reaction_energy": -6,
      "error": 4,
      "type": "addition"
    },
    {
      "product": "CN(C)C1=CC(=O)C(Cl)CC1=O",
      "barrier": 282,
      "reaction_energy": -54,
      "error": 9,
      "type": "addition"
    }
  ]
}

{
  "reactant": "C#N.O=C1C=CC(=O)C(CF)=C1",
  "reactions_kj_mol": [
    {
      "product": "N=CC1C(=O)C=CC(=O)/C1=C/F",
      "barrier": 161,
      "reaction_energy": -17,
      "error": 4,
      "type": "addition"
    },
    {
      "product": "O=C1C=CC2=CC1(CF)N=CO2",
      "barrier": 266,
      "reaction_energy": 196,
      "error": 4,
      "type": "[4+2] cycloaddition"
    },
    {
      "product": "O=C1C=CC2=C(CF)C1N=CO2",
      "barrier": 268,
      "reaction_energy": 207,
      "error": 4,
      "type": "[4+2] cycloaddition"
    },
    {
      "product": "O=C1C(CF)=CC2=CC1N=CO2",
      "barrier": 270,
      "reaction_energy": 202,
      "error": 4,
      "type": "[4+2] cycloaddition"
    },
    {
      "product": "O=C1C=C(CF)C2=CC1N=CO2",
      "barrier": 276,
      "reaction_energy": 202,
      "error": 4,
      "type": "[4+2] cycloaddition"
    },
    {
      "product": "N#COC1=CC(CF)C(=O)C=C1",
      "barrier": 434,
      "reaction_energy": 25,
      "error": 4,
      "type": "addition"
    }
  ]
}

{
  "reactant": "C#N.NC1=CC(=O)C=CC1=O",
  "reactions_kj_mol": [
    {
      "product": "N=CC1C(=N)C(=O)C=CC1=O",
      "barrier": 122,
      "reaction_energy": 18,
      "error": 3,
      "type": "addition"
    },
    {
      "product": "C=NC1C(=N)C(=O)C=CC1=O",
      "barrier": 240,
      "reaction_energy": 50,
      "error": 3,
      "type": "addition"
    },
    {
      "product": "NC12C=C(C=CC1=O)OC=N2",
      "barrier": 262,
      "reaction_energy": 228,
      "error": 3,
      "type": "[4+2] cycloaddition"
    },
    {
      "product": "NC1=CC(=O)C2C=C1OC=N2",
      "barrier": 267,
      "reaction_energy": 203,
      "error": 3,
      "type": "[4+2] cycloaddition"
    },
    {
      "product": "NC1=C2C=CC(=O)C1N=CO2",
      "barrier": 285,
      "reaction_energy": 225,
      "error": 3,
      "type": "[4+2] cycloaddition"
    }
  ]
}

{
  "reactant": "C#CCC1=CC(=O)C=CC1=O.C#N",
  "reactions_kj_mol": [
    {
      "product": "N=CC=C=CC1=CC(=O)C=CC1=O",
      "barrier": 136,
      "reaction_energy": -66,
      "error": 4,
      "type": "addition"
    },
    {
      "product": "C=NC=C=CC1=CC(=O)C=CC1=O",
      "barrier": 185,
      "reaction_energy": -28,
      "error": 4,
      "type": "addition"
    },
    {
      "product": "C#CCC1=C2C=CC(=O)C1N=CO2",
      "barrier": 267,
      "reaction_energy": 202,
      "error": 4,
      "type": "[4+2] cycloaddition"
    }
  ]
}